Calculated reaction path (gas phase, electronic energies; ±0.7 kcal/mol)

CC(C)c1ccc(Cl)o1 → CC(C)=C/C=C\C(=O)Cl

Start (Å)
C -0.47 1.57 -0.14
C -0.12 2.35 -1.30
C 0.82 1.63 -1.94
O 1.09 0.47 -1.29
C 0.28 0.45 -0.18
Cl 1.70 1.92 -3.36
C 0.38 -0.77 0.67
C -0.41 -0.59 1.96
C -0.09 -2.00 -0.09
H -1.20 1.83 0.61
H -0.51 3.31 -1.60
H 1.44 -0.91 0.92
H -0.06 0.28 2.53
H -0.31 -1.47 2.59
H -1.47 -0.45 1.74
H 0.05 -2.90 0.51
H 0.45 -2.12 -1.03
H -1.16 -1.91 -0.33

Saddle point (Å), 69 kcal/mol above the start
C -0.51 1.43 -0.77
C 0.24 1.68 -1.89
C 1.57 1.17 -1.91
O 2.08 0.49 -1.05
C -0.17 0.87 0.44
Cl 2.51 1.65 -3.34
C -0.18 -0.46 0.91
C 0.00 -0.70 2.40
C -0.96 -1.53 0.17
H -1.52 1.85 -0.71
H -0.14 2.28 -2.70
H 0.87 -0.37 0.43
H 0.63 0.07 2.84
H 0.45 -1.67 2.58
H -0.97 -0.68 2.89
H -0.55 -2.52 0.38
H -0.94 -1.36 -0.90
H -2.00 -1.53 0.51

Product (Å), 6 kcal/mol from the start
C -0.15 1.63 -0.75
C 0.33 1.18 -1.93
C 1.24 0.04 -2.09
O 1.72 -0.67 -1.26
C -0.02 1.09 0.59
Cl 1.66 -0.22 -3.82
C -0.28 -0.16 1.01
C -0.13 -0.51 2.46
C -0.75 -1.27 0.13
H -0.68 2.57 -0.81
H 0.12 1.73 -2.83
H 0.22 1.83 1.35
H 0.21 0.33 3.05
H 0.60 -1.32 2.57
H -1.07 -0.88 2.87
H 0.05 -1.99 -0.02
H -1.07 -0.91 -0.85
H -1.59 -1.79 0.60

Changing bonds at start, saddle and product (Å; atoms numbered as listed): O4-C5 1.37, 2.73, 3.09; C7-H12 1.09, 1.16, 2.08; C5-H12 2.09, 1.62, 1.09


C=C(C#CC[SiH3])OCOCCl → C=C=C([SiH3])C(=C)OCOCCl ([1,3] shift of a group)

Start (Å)
C -1.86 -1.86 0.44
C -1.02 -0.83 0.61
C 0.24 -0.74 -0.06
C 1.30 -0.60 -0.62
C 2.57 -0.52 -1.33
Si 2.89 -2.10 -2.31
O -1.35 0.15 1.51
C -0.66 1.38 1.40
O -1.40 2.35 2.08
C -2.63 2.62 1.52
Cl -2.48 3.50 -0.05
H -2.80 -1.89 0.97
H -1.59 -2.66 -0.23
H 3.39 -0.36 -0.63
H 2.56 0.33 -2.01
H 4.18 -1.96 -3.02
H 1.80 -2.30 -3.28
H 2.96 -3.24 -1.38
H 0.30 1.33 1.91
H -0.53 1.65 0.35
H -3.16 3.28 2.19
H -3.19 1.72 1.30

Saddle point (Å), 55 kcal/mol above the start
C -1.16 -2.22 -0.02
C -0.57 -1.05 0.27
C 0.69 -0.67 -0.30
C 1.62 0.17 -0.44
C 2.83 0.37 -1.09
Si 2.10 -1.60 -1.62
O -1.19 -0.22 1.16
C -0.72 1.11 1.30
O -1.69 1.83 1.99
C -2.88 2.00 1.30
Cl -2.70 3.14 -0.08
H -2.10 -2.49 0.42
H -0.67 -2.91 -0.69
H 3.74 0.33 -0.49
H 2.86 1.04 -1.93
H 2.37 -2.86 -2.41
H 1.38 -0.88 -2.70
H 2.79 -2.04 -0.38
H 0.18 1.14 1.91
H -0.54 1.55 0.31
H -3.59 2.45 1.98
H -3.24 1.07 0.88

Product (Å), -2 kcal/mol from the start
C -1.17 -1.89 0.22
C -0.30 -0.90 0.44
C 1.00 -0.79 -0.26
C 1.95 0.00 0.18
C 2.91 0.80 0.56
Si 1.34 -1.78 -1.80
O -0.57 -0.00 1.45
C -0.54 1.37 1.15
O -1.84 1.92 1.13
C -2.66 1.43 0.13
Cl -2.10 1.89 -1.52
H -2.09 -1.94 0.78
H -0.95 -2.67 -0.49
H 3.66 0.47 1.27
H 2.98 1.81 0.19
H 1.23 -3.23 -1.52
H 0.36 -1.43 -2.85
H 2.71 -1.47 -2.25
H -0.03 1.89 1.95
H -0.05 1.55 0.19
H -3.63 1.88 0.26
H -2.71 0.34 0.13

Bond lengths, start to saddle to product (Å; atoms in order): C5-Si6 1.89, 2.16, 3.84; C3-Si6 3.74, 2.14, 1.87